Calculated reactions (gas phase, no zero-point energy; products apart)

C[C@H]1C(Br)=C(F)[C@@H:3]([S:2][CH3:1])C=[CH:4]1 → CC1C(Br)=C(F)[CH:3]=C[CH2:4]1.[CH2:1]=[S:2] (fragmentation): broken C1-H5, S2-C3; formed C4-H5; activation energy 1.91 ± 0.03 eV   energy change 1.22 ± 0.03 eV

CS[C@H]1[CH:1]=[CH:2][C@@H:3](C)C(Br)=[C:4]1F → CS[C@H]1[C@H:1]2[CH2:2][C:3](C)=C(Br)[C@@:4]12F (rearrangement): broken C3-H5; formed C1-C4, C2-H5; activation energy 2.77 ± 0.04 eV   energy change 0.51 ± 0.03 eV

CS[C@H]1[CH:1]=C[C@@H:2](C)[C:3](Br)=[C:4]1F → CS[C@H]1[C@H:1]2C=[C:2](C)[C@@H:3](Br)[C@@:4]12F (rearrangement): broken C2-H5; formed C1-C4, C3-H5; activation energy 3.01 ± 0.03 eV   energy change 0.59 ± 0.03 eV

F[C:2](F)([CH3:1])[O:3]C1=CC=C=[N:4]1 → F[C:2](F)=[CH2:1].[C]1C=CC(=[O:3])[NH:4]1 (fragmentation): broken C1-H5, C2-O3; formed N4-H5; activation energy 1.82 ± 0.09 eV   energy change -0.24 ± 0.09 eV

CC(F)(F)O[C:1]1=C[CH:3]=[C:2]=N1 → CC(F)(F)O[C:1]1([N+]#[C-:2])C=[CH:3]1 ([1,3] shift of a group): broken C2-C3; formed C1-C3; activation energy 2.00 ± 0.09 eV   energy change -0.37 ± 0.09 eV

CC(F)(F)OC1=C[CH:2]=[C:1]=N1 → CC(F)(F)OC1=N[CH:1]=[C:2]=C1 ([1,5] hydrogen shift): broken C2-H3; formed C1-H3; activation energy 3.13 ± 0.09 eV   energy change 0.16 ± 0.09 eV